[1,3] hydrogen shift: 25 computed examples (gas phase, no zero-point energy; closed-shell steps only; from a machine-learned potential)

reaction energy, barrier in kJ/mol
CC(=N)CN(C)NS>>CC(=N)C[NH+](C)N[S-]  77 ± 3  128 ± 2
O=C([O-])CC(=O)[N+](=O)[O-]>>O=C(/C=C(/[O-])O)[N+](=O)[O-]  -55 ± 3  146 ± 3
CC(C)=C=C(S)C=C=O>>CC(C)=CC(=S)C=C=O  -94 ± 3  154 ± 3
CSC(=O)CC(=O)[O-]>>CSC(=O)/C=C(/[O-])O  -32 ± 2  160 ± 2
N#Cc1ccc(C(=O)CC(=O)[O-])cc1>>N#Cc1ccc(C(=O)/C=C(\[O-])O)cc1  10 ± 4  164 ± 4
CNN(C)C(=N)P>>CNN(C)C(N)=P  -3 ± 2  170 ± 2
CNNC(=C=NO)PC>>CNN/C(=C/N=O)PC  -39 ± 3  184 ± 3
NC(=O)C=[OH+]>>NC(O)=C=[OH+]  103 ± 1  211 ± 2
CCCC(C)N=S>>CCC/C(C)=N/S  -83 ± 9  232 ± 9
NC(=O)C=[OH+]>>N=C(O)C=[OH+]  11 ± 2  237 ± 2
C=CNC(C)(C)CCCl>>C/C=N/C(C)(C)CCCl  -22 ± 3  261 ± 3
C/C=C(\BCCC)NC>>C/[C-]=C(\BCCC)[NH2+]C  236 ± 3  268 ± 3
C=C(N)C#CC(=C)OC>>C=C(C#CC(C)=N)OC  -15 ± 3  274 ± 3
CN(C)C(=O)CC(=O)[O-]>>CN(C)/C(O)=C\C(=O)[O-]  124 ± 3  280 ± 3
CC(=O)OCC(=O)/C=C(/C)[O-]>>CC(=O)C/C([O-])=C/OC(C)=O  73 ± 2  284 ± 2
C/[O+]=C/O>>C=[O+]CO  88 ± 1  284 ± 1
C/N=C(/NC)C(C)=O>>C=C(O)/C(=N\C)NC  39 ± 2  286 ± 2
C=C(C)[C@@H](O)[C@@H](O)CS(C)(=O)=O>>C=C(C)C(O)C(O)C=S(C)(=O)O  192 ± 4  286 ± 4
NC[C@@H](O)[C@H](O)[C@@H]1CO1>>[NH3+]C[C-](O)[C@H](O)[C@@H]1CO1  293 ± 3  301 ± 3
CC(=O)C[C@@H](O)[C@H](O)CCC#N>>C/C(O)=C/[C@@H](O)[C@H](O)CCC#N  45 ± 4  307 ± 4
O=C(O)CC[C@@H](O)[C@@H](O)S>>OC(O)=CC[C@@H](O)[C@@H](O)S  115 ± 3  319 ± 3
CC(=O)N(C#[NH+])C[SiH3]>>C=C(O)N(C#[NH+])C[SiH3]  61 ± 2  322 ± 3
CC(=O)OC[C@@H](O)[C@H](O)[Si](C)(C)C>>C=C(O)OC[C@@H](O)[C@H](O)[Si](C)(C)C  129 ± 4  329 ± 4
CO/C(F)=C1\CC(C)=C1Cl>>COC(F)C1=CC(C)=C1Cl  135 ± 3  344 ± 3
N=C1CC(C=O)=[S+]N=C1[O-]>>[NH2+]=c1cc(C=O)snc1[O-]  -107 ± 3  345 ± 3